Calculated reactions, lowest barriers found (gas phase, no zero-point energy; reactants and products apart; from a machine-learned potential)

C=N[C@@](O)(S)[Si@H](CC)CN

| product | barrier (kcal/mol) | reaction energy (kcal/mol) | kind |
|---|---|---|---|
| C=[NH+][C@@](O)([S-])[Si@H](CC)CN | 29 ± 1 | +12 ± 1 | [1,3] hydrogen shift |
| C=NC(=S)[SiH](CC)CN.O | 32 ± 1 | +9 ± 1 | loss of water |
| C=N[C@@H](O)[Si@@](S)(CC)CN | 44 ± 1 | -22 ± 1 |  |
| C=N.CC[SiH](CN)C(=O)S | 48 ± 1 | +10 ± 1 |  |
| C=NC(=O)[SiH](CC)CN.S | 49 ± 1 | +11 ± 1 | loss of hydrogen sulfide |
| CC[Si@H](CN)[C@]1(O)SN1C | 61 ± 2 | +10 ± 1 |  |
| C/N=C(\O)S.CC/[SiH]=C\N | 62 ± 2 | +42 ± 1 |  |

CC[C@@H]1CN[C@H](O)O1

| product | barrier (kcal/mol) | reaction energy (kcal/mol) | kind |
|---|---|---|---|
| CCC1CN=CO1.O | 45 ± 1 | +6 ± 1 | loss of water |
| CCC(O)C/N=C/O | 61 ± 1 | +4 ± 1 |  |
| C=NC(O)OCCC | 108 ± 1 | +18 ± 1 |  |

NC1N=CN1S.O=C1CC=CP1

| product | barrier (kcal/mol) | reaction energy (kcal/mol) | kind |
|---|---|---|---|
| NC1=N[C@@H]([C@@H]2CPC(=O)C2)N1S | 39 ± 1 | -37 ± 1 | addition |
| O=C1C[C@@H](N[C@@H]2N=CN2S)CP1 | 52 ± 1 | -18 ± 1 | addition |

SN1CNCO1

| product | barrier (kcal/mol) | reaction energy (kcal/mol) | kind |
|---|---|---|---|
| OCNCN=S | 34 ± 1 | -14 ± 2 |  |

CC(C)C(C)N(C)CN

| product | barrier (kcal/mol) | reaction energy (kcal/mol) | kind |
|---|---|---|---|
| C=N.CNC(C)C(C)C | 52 ± 1 | +19 ± 1 |  |
| C=CC(C)C.CNCN | 99 ± 1 | +19 ± 1 |  |

CCC(SC)C(=O)C=N

| product | barrier (kcal/mol) | reaction energy (kcal/mol) | kind |
|---|---|---|---|
| C=S.CC/C=C(\O)C=N | 44 ± 1 | +34 ± 1 |  |
| CCC(SC)C(O)=C=N | 70 ± 1 | +26 ± 1 | [1,3] hydrogen shift |
| CC/C(SC)=C(\O)C=N | 75 ± 1 | +1 ± 1 | [1,3] hydrogen shift |